Calculated reactions, lowest barriers found (electronic energies, gas phase; ±0.5 kcal/mol)

reaction, barrier, reaction energy (kcal/mol)
N[C@@H]1[C@@H]2C[C@H]1S2 -> C=CC(N)C=S | 45 | -20